Isomers by computed energy, eV (gas phase, no zero-point energy; best shapes found; ±0.013 eV)

isomer,energy
C/C=C/CO[SiH3],0.00
C/C([SiH3])=C/CO,1.00
C[C@@H]([SiH3])[C@@H]1CO1,1.47

isomer,energy
CC1=CC(C)CO1,0.00
C/C=C1/OCC1C,0.89
CC#CCC(C)O,0.98
CC#CC(C)CO,1.04